Calculated reactions, lowest barriers found (gas phase, no zero-point energy; products apart; machine-learned potential)

{"reactant": "C/C=C(\\Cl)C(C)=N", "reactions_kcal_mol": [{"product": "CC1=C(Cl)C(C)N1", "barrier": 45, "reaction_energy": 16, "error": 1, "type": "ring closure (ring of 4)"}, {"product": "C=C/C(Cl)=C(/C)N", "barrier": 66, "reaction_energy": 2, "error": 1, "type": "[1,5] hydrogen shift"}, {"product": "CCC1(Cl)CC1=N", "barrier": 76, "reaction_energy": 25, "error": 2}, {"product": "CC(=N)/C=C(/C)Cl", "barrier": 84, "reaction_energy": -1, "error": 1}, {"product": "C=C(N)/C(Cl)=C/C", "barrier": 88, "reaction_energy": 3, "error": 1, "type": "[1,3] hydrogen shift"}, {"product": "C.C/C=C(\\Cl)C#N", "barrier": 103, "reaction_energy": 8, "error": 1, "type": "loss of methane"}]}